Computed activation energies (gas phase, electronic energies; relative to separate molecules; closed-shell steps only)

C#CC(=N)SC.CC(F)C(F)=S

| product | barrier (kcal/mol) | kind |
|---|---|---|
| CSC1=C=CS[C@](F)([C@@H](C)F)N1 | 25.5 ± 0.8 | [4+2] cycloaddition |
| CSC1=C=C[C@](F)([C@@H](C)F)SN1 | 28.3 ± 0.8 | [4+2] cycloaddition |

C=c1nnoc1=C.CC([SiH3])(P)S

| product | barrier (kcal/mol) | kind |
|---|---|---|
| Cc1nnoc1CSC(C)([SiH3])P | 23.1 ± 2.2 | addition |
| Cc1onnc1CPC(C)([SiH3])S | 25.0 ± 2.2 | addition |
| Cc1nnoc1C[SiH2]C(C)(P)S | 25.6 ± 0.8 | addition |

N#C[C@]1(N)O[C@H]1O

| product | barrier (kcal/mol) | kind |
|---|---|---|
| N#CC(N)C(=O)O | 31.9 ± 0.5 |  |
| N#CC(N)(O)C=O | 38.1 ± 0.5 |  |
| N#CC(=N)C(O)O | 60.7 ± 0.5 |  |

COC(O)(CCO)CB([O-])O

| product | barrier (kcal/mol) | kind |
|---|---|---|
| COC(O)([CH-]CO)CB(O)O | 55.8 ± 0.8 |  |

OC1CCN1O

| product | barrier (kcal/mol) | kind |
|---|---|---|
| O.OC1CC=N1 | 63.3 ± 0.5 | loss of water |
| C=CC(O)NO | 68.7 ± 0.4 |  |
| O.ON1C=CC1 | 72.7 ± 0.4 | loss of water |
| O=NCC[CH-][OH2+] | 93.2 ± 0.4 |  |
| [O-][NH+]1CCC1O | 94.7 ± 0.4 | [1,2] hydrogen shift |
| CCC(O)N=O | 96.0 ± 0.5 |  |

CC1=C(C(=O)Cl)ON1

| product | barrier (kcal/mol) | kind |
|---|---|---|
| CC(=N)C(=O)C(=O)Cl | 21.8 ± 2.1 | ring opening |
| C=C1NO/C1=C(/O)Cl | 46.8 ± 0.6 | [1,5] hydrogen shift |

CC(C)=NC#CCF

| product | barrier (kcal/mol) | kind |
|---|---|---|
| C=C=C(F)N=C(C)C | 59.0 ± 0.6 | [1,3] shift of a group |
| C=C(C)NC#CCF | 68.8 ± 0.6 | [1,3] hydrogen shift |
| CC(C)N=C=C=CF | 79.8 ± 0.6 | [1,5] hydrogen shift |

CC(O)OC(C)(C)C#CF

| product | barrier (kcal/mol) | kind |
|---|---|---|
| CC(=O)O.CC(C)=C=CF | 33.9 ± 0.8 | loss of acetic acid |
| CC(C)=C=C(O)F.CC=O | 37.7 ± 0.8 | loss of acetaldehyde |
| CC(C)(O)C#CF.CC=O | 46.4 ± 0.7 | loss of acetaldehyde |
| CC1OC(F)=CC(C)(C)O1 | 65.5 ± 0.7 |  |
| C=C(C)C#CF.CC(O)O | 66.9 ± 0.7 |  |
| C=COC(C)(C)C#CF.O | 70.0 ± 0.7 | loss of water |